Calculated reaction path (gas phase, electronic energies; machine-learned potential, ±0.02 eV)

CC(C)C(=C=N)C(C)O → CC(C)C#CN.CC=O (loss of acetaldehyde)

Start (Å)
C 1.75 -0.01 1.04
C 0.38 -0.65 0.87
C -0.29 -0.85 2.22
C -0.50 0.14 -0.09
C -1.03 1.29 0.28
N -1.66 2.27 0.68
C -0.73 -0.38 -1.49
C 0.53 -0.35 -2.33
O -1.70 0.38 -2.19
H 2.40 -0.64 1.66
H 2.25 0.15 0.08
H 1.65 0.96 1.53
H 0.51 -1.63 0.40
H -0.48 0.11 2.70
H 0.34 -1.44 2.88
H -1.25 -1.36 2.11
H -1.17 3.15 0.55
H -1.06 -1.42 -1.39
H 0.87 0.68 -2.44
H 1.32 -0.93 -1.87
H 0.32 -0.76 -3.32
H -2.50 0.41 -1.66

Saddle point (Å), 1.80 eV above the start
C 1.89 -0.31 1.21
C 0.45 -0.77 0.99
C -0.24 -1.08 2.32
C -0.32 0.24 0.21
C -0.97 1.31 0.26
N -1.92 2.06 -0.23
C -0.85 -0.23 -1.61
C 0.43 -0.00 -2.38
O -1.90 0.40 -2.00
H 2.45 -1.08 1.74
H 2.39 -0.11 0.26
H 1.91 0.60 1.80
H 0.47 -1.69 0.39
H -0.27 -0.18 2.94
H 0.31 -1.85 2.86
H -1.26 -1.42 2.16
H -1.60 2.97 -0.53
H -1.01 -1.25 -1.25
H 0.63 1.06 -2.45
H 1.28 -0.51 -1.93
H 0.29 -0.39 -3.40
H -2.19 1.37 -1.15

Product (Å), +0.83 eV from the start
C 1.99 -0.17 1.34
C 0.56 -0.68 1.25
C 0.08 -1.20 2.60
C -0.34 0.35 0.72
C -1.10 1.21 0.34
N -2.01 2.12 -0.09
C -1.17 -0.30 -2.36
C 0.24 -0.22 -2.84
O -2.03 0.51 -2.64
H 2.65 -0.95 1.71
H 2.36 0.17 0.37
H 2.05 0.68 2.03
H 0.55 -1.52 0.54
H 0.07 -0.39 3.33
H 0.73 -1.99 2.97
H -0.94 -1.60 2.53
H -1.66 3.06 -0.09
H -1.42 -1.16 -1.71
H 0.38 0.65 -3.47
H 0.90 -0.16 -1.97
H 0.49 -1.13 -3.38
H -2.39 1.87 -1.00

Bond lengths, start to saddle to product (Å; atoms in order): C4–C7 1.51, 1.95, 3.26; O9–H22 0.96, 1.33, 2.16; N6–H22 3.11, 1.18, 1.01


CN=C=C(C)CCl → C=C(C)/C(Cl)=N/C ([1,3] shift of a group)

Start (Å)
C 0.07 -2.45 -1.32
N 0.71 -1.75 -0.21
C 0.41 -0.60 0.07
C 0.17 0.63 0.47
C 0.91 1.81 -0.08
C -0.89 0.85 1.49
Cl -2.32 1.70 0.79
H 0.83 -2.72 -2.05
H -0.37 -3.37 -0.93
H -0.71 -1.85 -1.80
H 0.22 2.51 -0.56
H 1.42 2.35 0.72
H 1.65 1.51 -0.81
H -1.26 -0.08 1.91
H -0.55 1.50 2.29

Saddle point (Å), 1.08 eV above the start
C -0.70 -2.18 -1.43
N 0.24 -1.55 -0.54
C 0.48 -0.57 0.05
C 0.65 0.60 0.76
C 1.50 1.70 0.19
C -0.39 0.78 1.63
Cl -2.34 0.53 -0.04
H -0.28 -2.20 -2.43
H -0.88 -3.19 -1.09
H -1.61 -1.57 -1.38
H 1.03 2.15 -0.68
H 1.64 2.47 0.94
H 2.49 1.33 -0.10
H -0.96 -0.04 2.02
H -0.56 1.76 2.07

Product (Å), -0.65 eV from the start
C -0.49 -1.68 -1.96
N 0.09 -0.67 -1.10
C -0.45 -0.34 -0.01
C 0.13 0.68 0.87
C 1.44 1.24 0.40
C -0.46 1.08 2.00
Cl -1.97 -1.09 0.53
H 0.09 -1.73 -2.88
H -0.47 -2.65 -1.47
H -1.53 -1.45 -2.19
H 1.32 1.74 -0.56
H 1.82 1.96 1.12
H 2.18 0.45 0.26
H -1.40 0.67 2.33
H 0.01 1.84 2.62

Bond lengths, start to saddle to product (Å; atoms in order): C6–Cl7 1.81, 2.58, 3.02; C3–Cl7 3.65, 3.03, 1.77


C=CC(=O)ONC → C=CC(=O)O.C=N

Start (Å)
C -2.64 -1.21 -0.12
C -1.46 -1.07 0.50
C -0.62 0.11 0.22
O -0.90 1.03 -0.51
O 0.53 0.04 0.93
N 1.41 1.16 0.73
C 2.37 0.75 -0.28
H -3.27 -2.07 0.06
H -2.97 -0.45 -0.82
H -1.08 -1.80 1.20
H 0.79 1.85 0.30
H 3.00 -0.04 0.13
H 2.99 1.61 -0.51
H 1.90 0.39 -1.20

Saddle point (Å), 1.89 eV above the start
C -2.28 -1.47 -0.42
C -1.54 -0.98 0.57
C -0.61 0.15 0.35
O -0.45 0.64 -0.80
O 0.04 0.58 1.36
N 1.88 0.76 0.97
C 2.08 0.90 -0.38
H -2.97 -2.29 -0.25
H -2.21 -1.06 -1.41
H -1.59 -1.36 1.58
H 1.78 1.67 1.42
H 2.61 0.06 -0.82
H 2.38 1.89 -0.73
H 0.94 0.83 -0.81

Product (Å), -1.29 eV from the start
C -2.82 -1.43 -0.18
C -2.20 -0.72 0.76
C -0.85 -0.15 0.59
O -0.30 -0.40 -0.60
O -0.30 0.50 1.46
N 2.11 0.91 -0.20
C 3.26 1.34 -0.53
H -3.81 -1.84 -0.00
H -2.35 -1.62 -1.13
H -2.64 -0.52 1.72
H 1.82 1.19 0.73
H 3.65 1.10 -1.51
H 3.87 1.95 0.13
H 0.60 0.01 -0.61

Changing bonds at start, saddle and product (Å; atoms numbered as listed): O5–N6 1.44, 1.90, 2.96; C7–H14 1.09, 1.22, 2.97; O4–H14 2.95, 1.40, 0.99